Addition, calculated (electronic energies, gas phase; relative to separate molecules; closed-shell steps only; from a machine-learned potential)

(barrier, reaction energy; kcal/mol)
BC.N#CCOc1ccccc1 | CB/N=C\COc1ccccc1 | 4.5 ± 0.8 | -41.6 ± 0.8
BC.COCCC#N | CBN=CCCOC | 5.0 ± 0.6 | -37.4 ± 0.6
C=CC(=C)C.N#CCBr | C=CC(=C)CC(=N)CBr | 31.9 ± 0.6 | -10.1 ± 0.6
C#CCC#N.NO | [CH-]=C(CC#N)[NH2+]O | 32.8 ± 0.5 | 25.1 ± 0.5
C=CC(=C)OC.CC#CCC#N | C=C(OC)C(C)C(C)=C=CC#N | 33.0 ± 0.8 | -25.9 ± 0.8
C=P.CC(C)(C)CC#N | CC(C)(C)C=C=NCP | 36.2 ± 0.7 | 9.0 ± 0.7
C=COC.CC#N | C=C=NC(C)OC | 41.4 ± 0.5 | 6.4 ± 0.5
C#CCC#N.CO | CO/C=C/CC#N | 45.2 ± 0.5 | -35.7 ± 0.5
Cc1ccc(CC#N)cc1.Cl | CC1=CCC(Cl)(CC#N)C=C1 | 46.8 ± 0.8 | 14.2 ± 0.8
Fc1cncs1.N#C/N=C(/Cl)Br | N=C=NC(Cl)(Br)c1ncsc1F | 51.8 ± 0.9 | -14.7 ± 0.8
C1=CCC=C1.COCCC#N | COC[C@H](C#N)[C@H]1C=CCC1 | 51.9 ± 2.1 | -19.8 ± 0.8
C#N.CC#N | C=C=NN=C | 66.8 ± 0.5 | 44.9 ± 0.4
N#CCC1CC1.c1c[nH]cn1 | N#CC[C@H]1C[C@H]1[C@@H]1C=NCN1 | 70.6 ± 0.8 | 5.3 ± 0.8
CCCC#N.F | CCC/C=N/F | 91.0 ± 0.4 | 44.8 ± 0.4
CC(C)CC#N.c1ccncc1 | CC(C)CC(=N)C1C=C=CC=N1 | 101.7 ± 0.9 | 67.8 ± 0.9